Isomers, calculated energies in kcal/mol (electronic energies, gas phase; best shapes found; ±0.6 kcal/mol)

C=C(P)C(=O)NN < C=C(P)/C(N)=N\O < C=C(P)C(=N)NO < C=C(P)C1(N)NO1
0, 24, 27, 39

C=C/C(C)=C/C(C)=C/Cl < CC1=CC/C1=C(\C)CCl < C=CC(C)=C=C(C)CCl < CC/C=C(/C)C#CCCl < C/C=C1\C\C1=C(\C)CCl
0, 6, 12, 15, 26